Calculated barriers for different R in [R]COC(C)=O with hydrogen bromide (electronic energies, gas phase; reactants and products apart; lowest routes found)

R = methoxy: Br.COCOC(C)=O → CC(=O)Br.COCO

| R | barrier (kJ/mol) | reaction energy (kJ/mol) |
|---|---|---|
| hydroxymethyl | 89 ± 2 | 46 ± 3 |
| trimethylsilyl | 93 ± 3 | 52 ± 3 |
| benzyl | 102 ± 4 | 45 ± 4 |
| H | 103 ± 2 | 50 ± 2 |
| fluoromethyl | 103 ± 2 | 41 ± 3 |
| carboxymethyl | 107 ± 3 | 36 ± 3 |
| methoxy | 118 ± 2 | 33 ± 2 |